Loss of formic acid, calculated (gas phase, electronic energies; products apart; closed-shell steps only; machine-learned potential, ±0.6 kcal/mol)

reaction energy, barrier in kcal/mol
CC/C(C)=C(/O)OC=O | CCC(C)=C=O.O=CO | 11.1 | 22.3
CC(C(=O)O)N(C)S | C/C=[N+](/C)[S-].O=CO | 20.4 | 50.6
C=C1COC(O)O1 | O=C1CC1.O=CO | 22.5 | 52.6
C=C(OC=O)C(N)O | C#CC(N)O.O=CO | 29.9 | 60.4
C[SiH](CC(O)O)NN | C[SiH](C)NN.O=CO | 1.4 | 80.0